Calculated reactions (electronic energies, gas phase; relative to separate molecules; ±0.6 kcal/mol)

# CC(O)(O)C(C)(F)Cl

| product | barrier (kcal/mol) | kind |
|---|---|---|
| CC(=O)C(C)(F)Cl.O | 45.6 | loss of water |
| C=C(F)C(C)(O)O.Cl | 46.0 | loss of hydrogen chloride |
| C=C(Cl)C(C)(O)O.F | 56.2 | loss of hydrogen fluoride |
| C=C(O)C(C)(F)Cl.O | 72.6 | loss of water |
| CC(=O)O.CC(F)Cl | 79.6 | loss of acetic acid |
| C.CC(F)(Cl)C(=O)O | 84.6 | loss of methane |

* * *

# C=C/C=C(\N)Cl.CC(N)C#CO

| product | barrier (kcal/mol) | kind |
|---|---|---|
| C=C[C@H](C(=C=O)[C@H](C)N)[C@H](N)Cl | 27.7 | addition |

* * *

# C=C=C=NO.C=CCC(Cl)Cl

| product | barrier (kcal/mol) | kind |
|---|---|---|
| ON1C#CCCC1CC(Cl)Cl | 32.8 | [4+2] cycloaddition |
| C=C(/C=N/O)C/C=C/C(Cl)Cl | 35.0 | addition |